Computed reactions and barriers (gas phase, electronic energies; reactants and products apart; closed-shell steps only; ±0.6 kcal/mol)

reactant: CN[C:1](C)([OH:2])[CH2:3]C(COC)=[S:4]
product: CN[C:1](C)=[O:2].COCC(=[CH2:3])[SH:4]
bonds: broken C1–C3, O2–H5; formed S4–H5
barrier: 20.9 kcal/mol
reaction energy: -1.6 kcal/mol

reactant: COCC(=S)C[C:2](C)([NH:1]C)[OH:3]
product: COCC(=S)C/[C:2](C)=[N:1]/C.[OH2:3]
bonds: broken N1–H4, C2–O3; formed O3–H4
barrier: 55.3 kcal/mol
reaction energy: 12.2 kcal/mol

reactant: CN[C:1](CC(=S)COC)([CH3:2])[OH:3]
product: CN[C:1](CC(=S)COC)=[O:3].[CH4:2]
bonds: broken C1–C2, O3–H4; formed C2–H4
barrier: 74.8 kcal/mol
reaction energy: -5.8 kcal/mol

reactant: C[C@H]1[NH:1][C@@:2]1(CO)[SH:3]
product: CC([NH2:1])[C:2](CO)=[S:3]
bonds: broken N1–C2, S3–H4; formed N1–H4
barrier: 31.5 kcal/mol
reaction energy: -11.6 kcal/mol

reactant: C[C@H:1]1N[C@@:2]1(CO)[SH:3]
product: C[CH2:1]N[C:2](CO)=[S:3]
bonds: broken C1–C2, S3–H4; formed C1–H4
barrier: 54.9 kcal/mol
reaction energy: -24.9 kcal/mol

reactant: SC[C:3](CBr)([N:2]=C=[CH2:1])[PH2:4]
product: C([CH3:1])#[N:2].SC[C:3](CBr)=[PH:4]
bonds: broken N2–C3, P4–H5; formed C1–H5
barrier: 29.3 kcal/mol
reaction energy: -12.1 kcal/mol

reactant: P[C:3](CS)([N:2]=C=[CH2:1])[CH2:4]Br
product: C([CH3:1])#[N:2].P/[C:3](CS)=[CH:4]/Br
bonds: broken N2–C3, C4–H5; formed C1–H5
barrier: 35.6 kcal/mol
reaction energy: -10.2 kcal/mol

reactant: PC(CBr)(C[SH:3])N=[C:2]=[CH2:1]
product: PC1(CBr)C[S:3][C:2]([CH3:1])=N1
bonds: broken S3–H4; formed C1–H4, C2–S3
barrier: 36.2 kcal/mol
reaction energy: -37.5 kcal/mol

reactant: C=[C:1]=N[C:2](P)(CBr)[CH2:3][SH:4]
product: C=[CH:1]/N=[C:2](/P)CBr.[CH2:3]=[S:4]
bonds: broken C2–C3, S4–H5; formed C1–H5
barrier: 46.8 kcal/mol
reaction energy: 21.6 kcal/mol

reactant: C=[C:1]=[N:2]C(P)(CBr)C[SH:3]
product: C=[C:1]1[NH:2]C(P)(CBr)C[S:3]1
bonds: broken S3–H4; formed C1–S3, N2–H4
barrier: 48.7 kcal/mol
reaction energy: -24.5 kcal/mol

reactant: C[C:2](Cl)=[C:3]=O.O=C1CO[PH:1]O1
product: C[C:2](Cl)([P:1]1OCC(=O)O1)[CH:3]=O
bonds: broken P1–H4; formed P1–C2, H4–C3
barrier: 19.4 kcal/mol
reaction energy: -37.2 kcal/mol

reactant: C1OPO[C:2]1=[O:1].O=[C:4]=C(Cl)[CH3:3]
product: O=[C:4](C(Cl)=[CH2:3])[C:2]1([OH:1])COPO1
bonds: broken C3–H5; formed O1–H5, C2–C4
barrier: 43.0 kcal/mol
reaction energy: -12.3 kcal/mol

reactant: C1OPO[C:2]1=[O:1].O=[C:4]=C(Cl)[CH3:3]
product: O=[C:4](C(Cl)=[CH2:3])[O:1][CH:2]1COPO1
bonds: broken C3–H5; formed O1–C4, C2–H5
barrier: 44.3 kcal/mol
reaction energy: -19.0 kcal/mol

reactant: ON1C[C:2](=[CH2:1])C1.SCS/[CH:4]=C/[CH3:3]
product: ON1C[CH:2]([CH2:1][CH:4](C=[CH2:3])SCS)C1
bonds: broken C3–H5; formed C1–C4, C2–H5
barrier: 38.6 kcal/mol
reaction energy: -24.7 kcal/mol

reactant: C/N=N/CC(=[O:1])[O:2][NH:3][CH3:4]
product: C/N=N/CC([OH:1])=[O:2].[NH:3]=[CH2:4]
bonds: broken O2–N3, C4–H5; formed O1–H5
barrier: 45.0 kcal/mol
reaction energy: -19.2 kcal/mol

reactant: CNOC(=O)[CH2:2]/N=[N:1]/C
product: CNOC(=O)/[CH:2]=N\[NH:1]C
bonds: broken C2–H3; formed N1–H3
barrier: 55.0 kcal/mol
reaction energy: -5.7 kcal/mol

reactant: CNOC(=O)C/[N:2]=N/[CH3:1]
product: CNOC(=O)C[NH:2]N=[CH2:1]
bonds: broken C1–H3; formed N2–H3
barrier: 69.0 kcal/mol
reaction energy: -1.2 kcal/mol

reactant: C/N=N/[CH2:1]C(ONC)=[O:2]
product: C/N=N/[CH:1]=C(\ONC)[OH:2]
bonds: broken C1–H3; formed O2–H3
barrier: 69.0 kcal/mol
reaction energy: 17.9 kcal/mol